[1,2] shift of a group: 10 computed examples (gas phase, no zero-point energy; closed-shell steps only; from a machine-learned potential)

reaction energy in eV
C=C1N(OC)CCC1(C)F | C=C1C(C)(F)CC[N+]1(C)[O-] | 0.63 ± 0.03
O=C1S[C@@H](Cl)C[C@]1(S)Cl | [O-]C1=C([SH+]Cl)CC(Cl)S1 | 1.16 ± 0.03
CC(=N)C=O | C[C]NC=O | 1.39 ± 0.02
CP(C)C(=N)CF | CP(C)N[C]CF | 1.17 ± 0.02
CC(=N)[SiH3] | C[C]N[SiH3] | 0.99 ± 0.01
CCC(=N)[Si](C)(C)C | CC[C]N[Si](C)(C)C | 0.84 ± 0.02
CC#CCC(=N)[N+](=O)[O-] | CC#CCC(=N)ON=O | -0.25 ± 0.03
CC[C@@H]1S[C@H](O)C(C)(C)S1 | CC[CH-][S+]1SC(O)C1(C)C | 1.90 ± 0.03
CP[C@@H](Br)[C@H](F)CCl | C[PH](Br)=CC(F)CCl | 0.27 ± 0.02
CC(=N)[Si](C)(C)C | C[C]N[Si](C)(C)C | 0.86 ± 0.02